Loss of methanol, calculated (gas phase, electronic energies; products apart; closed-shell steps only; from a machine-learned potential, ±0.6 kcal/mol)

(reaction energy, barrier; kcal/mol)
C=C/C(=C/C(C)C)OC | C=C=C=CC(C)C.CO | 39.0 | 86.2
C=C(OC)/C(=C\O)C(C)C=O | C=C=C(C=O)C(C)C=O.CO | 26.4 | 46.8
CC[C@@]1(OC)C[C@H](F)N1 | CCC1=CC(F)N1.CO | 30.4 | 67.0
CO/C(CBr)=C(\F)CCCl | CO.FC(=C=CBr)CCCl | 34.2 | 76.1
CON(CN)C(C)(C)N | CC(C)(N)/N=C/N.CO | -28.0 | 57.1
C=C(S)C(C)C(=C)OC | C=C=C(C)C(=C)S.CO | 30.5 | 82.0
CC[C@@]1(OC)C[C@H](F)N1 | CCC1=NC(F)C1.CO | 20.1 | 60.8
CCN1CN(OC)C1 | CCN1C=NC1.CO | -21.6 | 61.0
CONCC(C)([SiH3])S | CC([SiH3])(S)C=N.CO | -21.7 | 57.7
COC1(C)COCCP1 | CC1=PCCOC1.CO | 12.6 | 52.5